Calculated reaction energies (electronic energies, gas phase; relative to separate molecules)

reactant: CC1=C[C:1]2(C)C(=C[CH2:2]2)CC1
product: CC1=C[C:1](C)=C(C=[CH2:2])CC1
bonds: broken C1–C2
reaction energy: -15 ± 1 kcal/mol

reactant: CC12C[CH:3]=[C:4]1CC[C:1](C)=[CH:2]2
product: C[C@@]12C[C@@H:3]3[C@@:1]4(C)CC[C@@:4]13[C@@H:2]24
bonds: formed C1–C3, C2–C4
reaction energy: +45 ± 1 kcal/mol

reactant: C=C=[C:1]=[N:2]SC.N=[C:3]=NC(N1OO1)=[O:4]
product: C=C=[C:1]1[N:2](SC)[C:3](=N)N=C(N2OO2)[O:4]1
bonds: formed C1–O4, N2–C3
reaction energy: -24 ± 1 kcal/mol

reactant: N#C[N+:1]1=C=CN=[C:2]1[O-]
product: N#C[N:1]=C=CN=[C:2]=O
bonds: broken N1–C2
reaction energy: -26 ± 1 kcal/mol

reactant: N#[C:1][N+:2]1=[C:3]=CN=C1[O-]
product: N#[C:1][C:3]1=[N:2]C(=O)N=C1
bonds: broken C1–N2; formed C1–C3
reaction energy: -47 ± 1 kcal/mol

reactant: N#C[N+]1=[C:1]=[CH:2]N=C1[O-]
product: N#CN(C(=O)[N+]#[C-:2])[CH:1]
bonds: broken C1–C2, C2–H3; formed C1–H3
reaction energy: +33 ± 1 kcal/mol

reactant: N#[C:1][N+:2]1=C=CN=C1[O-:3]
product: N#[C:1][O:3]C1=NC=C=[N:2]1
bonds: broken C1–N2; formed C1–O3
reaction energy: +44 ± 2 kcal/mol

reactant: N#C[N+]1=C=[CH:1][N:2]=C1[O-]
product: N#Cn1c#[c:1][nH:2]c1=O
bonds: broken C1–H3; formed N2–H3
reaction energy: +41 ± 2 kcal/mol